Loss of hydrogen fluoride, calculated (electronic energies, gas phase; products apart; closed-shell steps only; machine-learned potential, ±0.6 kcal/mol)

reaction energy, barrier in kcal/mol
C[C@H](F)[C@]1(C=N)CN1 → C=CC1(C=N)CN1.F: 18.0, 66.5
NCCO[C@](O)(F)[C@@H](N)F → F.NCCO/C(O)=C(/N)F: 32.8, 54.4
C/C=C(/F)C(C)(O)F → CC#CC(C)(O)F.F: 22.3, 73.9
C[C@H]1[C@H](S)[C@]1(C)F → C=C1[C@@H](C)[C@@H]1S.F: 23.3, 67.2
CNC(F)(S)C(C)C → C/N=C(\S)C(C)C.F: 7.5, 34.0
C/C=C(/F)C(C)(O)F → C=C/C(F)=C(/C)O.F: 16.4, 60.3
C=CC(C)(F)CSS → C=C=C(C)CSS.F: 24.1, 71.4
C/C=C(/F)C(C)(O)F → C=C(O)/C(F)=C\C.F: 17.1, 56.6
CC1(F)ONCC(O)=C1N → CC1=C(N)C(=O)CNO1.F: 5.2, 42.1
CN1C[C@H]1[C@@H](F)CF → C=C(F)C1CN1C.F: 10.2, 67.9
N=CC1=C(F)CC(F)O1 → F.N=Cc1occc1F: 2.1, 54.5
CC(F)SC(C)(C)CBr → C=CSC(C)(C)CBr.F: 15.5, 54.0
CC1(C)CP1F → CC12CP1C2.F: 38.7, 78.4
C#CC(N)(F)C(N)N → C#CC(=N)C(N)N.F: 13.1, 32.4
BC(=C=CC)C(F)CF → B/C(C#CC)=C\CF.F: 14.4, 62.1
C[C@H]1[C@@H]2C[C@@](F)(Br)[C@H](Cl)[C@H]12 → C[C@H]1[C@@H]2C=C(Br)[C@H](Cl)[C@H]12.F: 11.7, 67.5
CN1CC[C@](C)(F)[C@]1(C)O → C=C1CCN(C)C1(C)O.F: 17.9, 66.9
C=C(C)C(N)(N)F → C=C(C)C(=N)N.F: 7.0, 27.7
C=CC(C)(F)CSS → C=CC(=C)CSS.F: 13.3, 59.6
BC(=C=CC)C(F)CF → B/C(C#CC)=C/CF.F: 11.2, 60.6
CCOC(F)/C(O)=C\O → CCO/C=C(\O)C=O.F: 0.6, 23.0
CC1CN1P(N)F → CC1CN1P=N.F: 43.7, 51.9